Isomers, calculated energies in kcal/mol (gas phase, no zero-point energy; best shapes found; from a machine-learned potential)

isomer,energy
C=CC#CC1(C)OCCC1=O,0.0
C=CC#C[C@]1(C)OC=C[C@H]1O,10.2 ± 0.4
C=CC#C[C@]1(C)OC[C@H]2O[C@H]21,24.3 ± 0.4
CC=C=C1C[C@]12OC[C@H]1O[C@H]12,44.5 ± 0.5

isomer,energy
C/C(=C\C1CS1)ON,0.0
C=C(/C=C/CS)ON,1.9 ± 0.6
C=C(CC1CS1)ON,3.6 ± 0.6
NOC1=CC(CS)C1,10.6 ± 0.6

isomer,energy
NC1CCCO1,0.0
N=CCCCO,8.7 ± 0.4
N/C=C/CCO,10.8 ± 0.4
NCC1CCO1,23.9 ± 0.4

isomer,energy
CP(C)C(=N)NCCC=O,0.0
CP(C)/C(N)=N\CCC=O,3.8 ± 0.7
CP(C)C1(N)NCC=CO1,8.0 ± 0.7
CP(C)C(=N)NC/C=C\O,9.3 ± 0.8
CP(C)C(=N)O/C=C\CN,17.0 ± 0.7

isomer,energy
NCC=O,0.0
N=CCO,3.9 ± 0.3
N/C=C/O,9.2 ± 0.3

isomer,energy
NC1C=CC=C1,0.0
C#CC/C=C/N,27.4 ± 0.4
C=C1CC1C=N,28.6 ± 0.4